Easiest reactions found, calculated (gas phase, no zero-point energy; products apart; machine-learned potential, ±0.8 kcal/mol)

Reactant: C[Si]12OCN(NSS1)OC2=O
Product: C[Si]1(C(=O)[O-])OCN=[NH+]SS1
Barrier: 22 kcal/mol
Reaction energy: 11 kcal/mol

Reactant: C[Si]12OCN(NSS1)OC2=O
Product: C[Si]12OCN(NSS1)O2.[C-]#[O+]
Barrier: 27 kcal/mol
Reaction energy: -19 kcal/mol

Reactant: C[Si]12OCN(NSS1)OC2=O
Product: C[Si]1(OCN=O)SSNC1=O
Barrier: 45 kcal/mol
Reaction energy: -1 kcal/mol